Calculated relative energies of isomers, kcal/mol (electronic energies, gas phase; best shapes found; ±0.7 kcal/mol)

CC(=O)NC1C=CCC=C1 < CC1=N[C@@H]2C=CCC[C@@H]2O1 < CC(=O)NC1=C[C@@H]2C[C@@H]2C1 < C/C(O)=N\C1C=CCC=C1 < C[C@@H]1N[C@H]2C=CC=C[C@H]2O1 < C=C(O)NC1C=CCC=C1 < C=CC/C=C\C=N\C(C)=O
0.0, 0.5, 9.0, 14.9, 18.3, 25.1, 26.7